Easiest reactions found, calculated (gas phase, electronic energies; reactants and products apart; closed-shell steps only; from a machine-learned potential)

Reactions of C/N=C1\C=CC[SiH2]C1P
→ CN1[SiH2]CC=C/C1=C\P: reaction energy -52 ± 3 kJ/mol   barrier 177 ± 3 kJ/mol  ([1,3] shift of a group)
→ C/N=C(C=P)\C=C/C[SiH3]: reaction energy 123 ± 3 kJ/mol   barrier 289 ± 3 kJ/mol

---

Reactions of C/C=C(\Cl)N=C=C=O
→ CC#CCl.N#CC=O: reaction energy 40 ± 2 kJ/mol   barrier 208 ± 2 kJ/mol
→ C=C/C(Cl)=N/C=C=O: reaction energy -111 ± 2 kJ/mol   barrier 295 ± 3 kJ/mol  ([1,5] hydrogen shift)

---

Reactions of ON1/C(=C(/F)Cl)CP1Br
→ [O-][N+]1=C(C(F)Cl)CP1Br: reaction energy -24 ± 3 kJ/mol   barrier 169 ± 3 kJ/mol  ([1,4] hydrogen shift)
→ OC(F)(Cl)C12CP1(Br)=N2: reaction energy -204 ± 3 kJ/mol   barrier 184 ± 9 kJ/mol
→ Br.ON1P=C/C1=C(\F)Cl: reaction energy 171 ± 3 kJ/mol   barrier 211 ± 3 kJ/mol  (loss of hydrogen bromide)

---

Reactions of C=CC(C)(C)/C([SiH3])=C\O
→ C=C.CC(C)=C([SiH3])C=O: reaction energy 65 ± 3 kJ/mol   barrier 231 ± 3 kJ/mol  (loss of ethylene)
→ CC1(C)CCC1([SiH3])C=O: reaction energy -18 ± 3 kJ/mol   barrier 231 ± 9 kJ/mol
→ CC1(C)CC[SiH2]/C1=C/O: reaction energy -94 ± 3 kJ/mol   barrier 242 ± 3 kJ/mol
→ C=CC(C)(C)C([SiH3])C=O: reaction energy -15 ± 3 kJ/mol   barrier 291 ± 3 kJ/mol  ([1,3] hydrogen shift)

---

Reactions of C=C(Br)CC(C)=N
→ C=C(C)Br.CC#N: reaction energy 17 ± 2 kJ/mol   barrier 174 ± 2 kJ/mol
→ CC1(Br)CC(=N)C1: reaction energy 9 ± 2 kJ/mol   barrier 275 ± 9 kJ/mol
→ Br.C=C=CC(C)=N: reaction energy 119 ± 2 kJ/mol   barrier 276 ± 2 kJ/mol  (loss of hydrogen bromide)
→ C=C(N)CC(=C)Br: reaction energy 15 ± 2 kJ/mol   barrier 284 ± 2 kJ/mol  ([1,3] hydrogen shift)
→ CC1=NC(C)(Br)C1: reaction energy 9 ± 2 kJ/mol   barrier 378 ± 2 kJ/mol
→ CC1=NCC(Br)C1: reaction energy -69 ± 2 kJ/mol   barrier 388 ± 2 kJ/mol
→ C.C=C(Br)CC#N: reaction energy 23 ± 2 kJ/mol   barrier 421 ± 2 kJ/mol  (loss of methane)

---

Reactions of N#CC1CCS1.O=C(Br)C1=CN1
→ N#CC1CC[S+]1/C=C(\[NH-])C(=O)Br: reaction energy -220 ± 4 kJ/mol   barrier 73 ± 9 kJ/mol